Computed reactions, easiest found (gas phase, no zero-point energy; products apart; closed-shell steps only; machine-learned potential)

**O=C(F)C12BC=NN1C2**

| product | reaction energy (kcal/mol) | barrier (kcal/mol) | kind |
|---|---|---|---|
| O/C(F)=C1/[BH-]2C=[N+]=NC21 | +50.2 ± 0.7 | 67.5 ± 0.6 |  |

---

**C#CC1=C=C(F)COC1=N**

| product | reaction energy (kcal/mol) | barrier (kcal/mol) | kind |
|---|---|---|---|
| C#CC#CC(=C)F.N=C=O | -21.8 ± 0.7 | 31.5 ± 0.7 | retro-[4+2] cycloaddition |
| C#CC(=C=N)C#CF.C=O | +39.3 ± 0.7 | 58.5 ± 0.7 | retro-[4+2] cycloaddition |

---

**CC(=S)N1COCC1(O)O**

| product | reaction energy (kcal/mol) | barrier (kcal/mol) | kind |
|---|---|---|---|
| C/C(S)=N\COCC(=O)O | +8.7 ± 0.7 | 22.4 ± 0.7 |  |
| CC(=S)N1COCC1=O.O | +4.5 ± 0.7 | 54.8 ± 0.7 | loss of water |
| C/C(S)=N\COC=C(O)O | +33.3 ± 0.7 | 76.5 ± 0.7 |  |

---

**CC/C(O)=C(/C=O)SNC**

| product | reaction energy (kcal/mol) | barrier (kcal/mol) | kind |
|---|---|---|---|
| CCC(=O)/C(=C\O)SNC | +0.2 ± 0.7 | 4.4 ± 0.7 | [1,5] hydrogen shift |
| C/C=C(/O)C(=S)C=O.CN | +27.8 ± 0.7 | 51.9 ± 0.7 | loss of methylamine |
| C=N.CCC(O)C(=S)C=O | +28.6 ± 0.7 | 54.4 ± 0.7 |  |
| CNS/C(=C/O)C1(O)CC1 | +30.5 ± 0.7 | 63.8 ± 0.7 |  |

---

**NSCCC=O**

| product | reaction energy (kcal/mol) | barrier (kcal/mol) | kind |
|---|---|---|---|
| OC1CCSN1 | -6.0 ± 0.4 | 53.1 ± 0.5 |  |
| NC1CCSO1 | -0.8 ± 0.4 | 57.2 ± 2.0 |  |
| C=C.O=C[NH2+][S-] | +43.2 ± 0.5 | 58.5 ± 0.4 | loss of ethylene |
| NSC/C=C/O | +8.9 ± 0.4 | 70.0 ± 0.4 | [1,3] hydrogen shift |
| C=CSN.C=O | +30.3 ± 0.4 | 75.1 ± 0.4 | loss of formaldehyde |

---

**CCn1ccccc1=O**

| product | reaction energy (kcal/mol) | barrier (kcal/mol) | kind |
|---|---|---|---|
| C=C.Oc1ccccn1 | +24.0 ± 0.6 | 57.4 ± 0.6 | loss of ethylene |
| C=C.O=C1C=CCC=N1 | +48.0 ± 0.6 | 78.2 ± 0.7 | loss of ethylene |
| C=C.O=c1cccc[nH]1 | +24.6 ± 0.6 | 87.8 ± 0.6 | loss of ethylene |
| C/C=N\C=C/CC=C=O | +53.3 ± 0.6 | 96.6 ± 0.6 |  |